Retro-[2+1] cycloaddition: 7 computed examples (electronic energies, gas phase; products apart; machine-learned potential, ±0.5 kcal/mol)

barrier, reaction energy in kcal/mol
BC1OC1=O → BC=O.[C-]#[O+]: 35, -2
CCOC1(C)OC1=O → CCOC(C)=O.[C-]#[O+]: 23, -28
CCC1=NC1(NO)OC → CCC#N.CO[C]NO: 28, +5
CC#CC1NC1=O → CC#CC=N.[C-]#[O+]: 37, -16
CCC1(N)C(=O)N1C → CC/C(N)=N\C.[C-]#[O+]: 32, -20
C=C(C)N1CC1=O → C=NC(=C)C.[C-]#[O+]: 28, -12
N#CC1(CN)OC1=S → N#CC(=O)CN.[C-]#[S+]: 37, +20